Calculated barriers (electronic energies, gas phase; relative to separate molecules; closed-shell steps only)

**CC1=C(O)N1O.N=CC(N)(O)Cl**

| product | barrier (kcal/mol) |
|---|---|
| CC1=NC1=O.N=C(O)C(N)Cl.O | -7.3 ± 0.9 |

**C=C=C=C1CC1=S**

| product | barrier (kcal/mol) |
|---|---|
| C1C2=C1C1=C(C1)S2 | 54.7 ± 0.5 |
| C=c1c#cc(=C)s1 | 58.3 ± 2.1 |
| C#CC#CCC=S | 66.7 ± 2.1 |

**CCN(S)NC(C)=O**

| product | barrier (kcal/mol) |
|---|---|
| CC(=N)O.CCN=S | 36.5 ± 0.6 |
| CCN([S-])[NH2+]C(C)=O | 50.9 ± 0.6 |
| C/C=N\S.CC(=N)O | 59.4 ± 0.6 |
| C=C.CC(=O)NNS | 79.1 ± 0.6 |

**CN=C=CSC(C)=O**

| product | barrier (kcal/mol) |
|---|---|
| C/N=C/C=S.C=C=O | 55.9 ± 2.1 |
| C/N=C\C=S.C=C=O | 58.3 ± 0.6 |
| CN=C=COC(C)=S | 63.9 ± 0.6 |
| C=C(O)SC=C=NC | 70.2 ± 0.6 |
| C#CN(C)OC(C)=S | 79.3 ± 0.6 |

**C/C=C(/C)CONC**

| product | barrier (kcal/mol) |
|---|---|
| C/C=C(/C)CO.C=N | 58.9 ± 0.6 |
| C=CC(=C)C.CNO | 66.1 ± 0.6 |
| C/C=C(/C)C=O.CN | 73.2 ± 0.6 |

**COC1(C)N(C)N1C**

| product | barrier (kcal/mol) |
|---|---|
| C[N-]/[N+](C)=C(\C)OC | 39.4 ± 0.6 |
| C=NC(C)(NC)OC | 55.8 ± 2.1 |
| C/N=C(/OC)N(C)C | 60.7 ± 2.1 |
| C=C1N(C)N1C.CO | 80.7 ± 0.6 |

**C=C(CSC)/C(C)=C(\C)Cl**

| product | barrier (kcal/mol) |
|---|---|
| CSCC1=C(C)C(C)(Cl)C1 | 39.0 ± 0.7 |
| C=C(Cl)/C(C)=C(\C)CSC | 39.9 ± 0.7 |
| C=C(C)/C(C)=C(\C)Cl.C=S | 43.5 ± 0.7 |
| C=C=C(C)C(=C)CSC.Cl | 68.5 ± 0.7 |
| CSCC1=C(C)C(Cl)CC1 | 81.2 ± 0.7 |

**NC#CC#CF.NOC=C=O**

| product | barrier (kcal/mol) |
|---|---|
| NOC1C(=O)C(N)=C1C#CF | 11.3 ± 0.8 |
| NO/C=C(\[O-])C(=C=[NH2+])C#CF | 13.8 ± 0.8 |
| N=C=C(C#CF)C(=O)CON | 25.7 ± 0.8 |
| NOCC(=O)NC#CC#CF | 32.0 ± 0.8 |